Computed reactions and their energies (gas phase, electronic energies; reactants and products apart; from a machine-learned potential, ±3 kJ/mol)

Reactions of CN1COC(Cl)(C(C)(C)F)N1
- CN1COC(C(C)(C)F)=N1.Cl: energy change +29 kJ/mol
- C=C(C)C1(Cl)NN(C)CO1.F: energy change +88 kJ/mol
- C/N=[NH+]\[C-](Cl)C(C)(C)F.C=O: energy change +227 kJ/mol
- C=NCOC(N)(Cl)C(C)(C)F: energy change -27 kJ/mol
- CN(CO)/N=C(\Cl)C(C)(C)F: energy change +38 kJ/mol
- CC(C)F.CN1COC(Cl)=N1: energy change +87 kJ/mol


Reactions of [BH3-]O/C(=C\C=[O+]\C)OC
- BO/C(=C\COC)OC: energy change -79 kJ/mol


Reactions of OOC1COC(O)=C=C1OCl
- O=C1C(Cl)=C(O)OCC1OO: energy change -370 kJ/mol
- O=CCOC(O)=C=C(O)OCl: energy change -253 kJ/mol
- O=C=C=C(OCl)C(CO)OO: energy change -45 kJ/mol
- C=O.OC#C/C(=C/OO)OCl: energy change +159 kJ/mol


Reactions of C[C@H]1CN(C)[C@]1(C)Cl
- C/C=C(\C)N(C)CCl: energy change +4 kJ/mol
- C/C=C(\C)Cl.C=NC: energy change +90 kJ/mol
- C/N=C(/C)Cl.C=CC: energy change +54 kJ/mol
- C=C(Cl)C(C)CNC: energy change +11 kJ/mol


Reactions of C=C1CN(O)N1.O=N[C@H]1O[C@H]1Cl
- ON1CC(CN(O)[C@H]2O[C@H]2Cl)=N1: energy change -137 kJ/mol


Reactions of C[C@](F)(S)[C@@]1(C)OCCN1Br
- CC(=S)C1(C)OCCN1Br.F: energy change +52 kJ/mol
- CN1CCO[C@@]1(Br)[C@@](C)(F)S: energy change -84 kJ/mol
- C=C(N(Br)CCO)C(C)(F)S: energy change +80 kJ/mol